Computed reactant, transition state and product (gas phase, electronic energies; machine-learned potential, ±2 kJ/mol)

CCN[C@H]1CN[C@@H]1O → CCNC(C=O)CN

Reactant (Å):
C 0.0 -2.4 -1.9
C -0.3 -1.0 -1.5
N 0.4 -0.7 -0.2
C 0.1 0.7 0.2
C -1.2 1.0 0.8
N -0.5 1.8 1.9
C 0.8 1.1 1.5
O 1.9 1.9 1.6
H -0.3 -3.1 -1.1
H 1.1 -2.5 -2.1
H -0.5 -2.6 -2.8
H -0.0 -0.3 -2.3
H -1.4 -0.9 -1.3
H 1.4 -0.8 -0.3
H 0.4 1.4 -0.6
H -1.9 1.6 0.3
H -1.7 0.1 1.2
H -0.8 1.7 2.8
H 1.0 0.2 2.1
H 1.7 2.8 1.2

Transition state (Å), 165 kJ/mol above it:
C -0.3 -2.6 -1.6
C -0.3 -1.1 -1.4
N 0.4 -0.7 -0.2
C 0.4 0.8 0.0
C -0.9 1.3 0.6
N -0.3 1.7 1.9
C 1.1 1.2 1.3
O 1.7 2.4 1.3
H -0.7 -3.1 -0.8
H 0.8 -2.9 -1.7
H -0.8 -2.9 -2.5
H 0.0 -0.5 -2.3
H -1.4 -0.8 -1.3
H 1.3 -1.0 -0.2
H 0.7 1.3 -0.9
H -1.4 2.1 0.1
H -1.6 0.5 0.8
H -0.6 1.4 2.8
H 1.6 0.4 1.9
H 0.5 2.7 1.8

Product (Å), at -36 kJ/mol:
C 0.0 -2.1 -2.2
C -0.4 -0.8 -1.4
N 0.6 -0.7 -0.3
C 0.5 0.6 0.4
C -0.9 0.8 1.1
N -0.8 2.0 1.9
C 1.5 0.6 1.5
O 2.7 1.0 1.3
H -0.0 -3.0 -1.5
H 1.0 -2.0 -2.6
H -0.7 -2.2 -3.0
H -0.3 0.0 -2.0
H -1.4 -0.9 -1.0
H 1.5 -0.8 -0.6
H 0.6 1.5 -0.3
H -1.7 0.8 0.3
H -1.1 -0.0 1.8
H -1.6 2.1 2.5
H 1.3 0.2 2.4
H -0.8 2.8 1.3

Bond lengths, start to saddle to product (Å; atoms in order): N6-C7 1.46, 1.56, 2.79; O8-H20 0.96, 1.37, 3.88; N6-H20 2.42, 1.22, 1.01


C#C[C@]1(O)C=NO[C@@H]1N → C=C=C(O)/C=N\OC=N

Reactant (Å):
C 2.0 1.2 1.0
C 1.3 0.4 0.5
C 0.4 -0.6 -0.2
O 0.6 -1.9 0.3
C 0.5 -0.5 -1.7
N -0.4 0.1 -2.2
O -1.3 0.6 -1.3
C -1.1 -0.2 -0.1
N -1.4 0.6 1.1
H 2.7 1.8 1.5
H 0.6 -1.9 1.3
H 1.3 -0.9 -2.2
H -1.7 -1.1 -0.1
H -0.9 1.4 1.2
H -2.4 0.8 1.2

Transition state (Å), 205 kJ/mol above it:
C 1.2 1.1 1.3
C 1.3 0.2 0.5
C 0.6 -0.7 -0.3
O 0.6 -2.1 0.1
C 0.4 -0.6 -1.7
N -0.6 -0.0 -2.2
O -1.5 0.4 -1.2
C -1.2 -0.0 0.1
N -1.4 0.8 1.1
H 1.8 1.8 1.8
H 0.9 -2.1 1.0
H 1.1 -0.9 -2.5
H -1.5 -1.1 0.2
H -0.1 1.1 1.5
H -1.5 1.8 0.6

Product (Å), at 31 kJ/mol:
C 1.3 1.1 1.6
C 1.3 0.2 0.7
C 1.4 -0.8 -0.2
O 2.6 -1.5 -0.4
C 0.4 -1.3 -1.1
N -0.9 -1.0 -1.2
O -1.2 0.0 -0.4
C -2.6 0.4 -0.5
N -3.1 1.3 0.1
H 1.5 2.2 1.3
H 3.2 -1.1 0.1
H 0.7 -2.1 -1.8
H -3.1 -0.3 -1.3
H 1.0 0.9 2.6
H -2.5 1.7 0.8

Bond lengths, start to saddle to product (Å; atoms in order): C3-C8 1.54, 2.01, 4.11; N9-H14 1.01, 1.35, 4.82; C1-H14 2.96, 1.31, 1.08


NC(S)CN(O)CO → [NH3+]C([S-])CN(O)CO ([1,3] hydrogen shift)

Reactant (Å):
N -0.3 -1.0 -1.7
C 0.6 0.1 -1.4
S -0.1 1.7 -1.8
C 1.1 0.2 0.1
N 0.0 0.7 1.0
O 0.6 0.6 2.3
C -1.2 0.0 1.0
O -1.1 -1.4 1.2
H -0.5 -1.6 -0.9
H 0.2 -1.6 -2.4
H 1.5 0.0 -2.0
H -0.3 1.4 -3.1
H 1.3 -0.9 0.4
H 1.9 0.8 0.1
H 0.6 1.5 2.6
H -1.8 0.5 1.8
H -1.7 0.2 0.0
H -0.7 -1.5 2.1

Transition state (Å), 117 kJ/mol above it:
N -0.2 -0.8 -1.8
C 0.8 0.2 -1.4
S -0.1 1.7 -2.1
C 1.1 0.2 0.1
N 0.1 0.8 1.0
O 0.5 0.4 2.3
C -1.2 0.2 0.9
O -1.3 -1.2 0.8
H -0.6 -1.3 -1.0
H 0.2 -1.5 -2.4
H 1.7 0.0 -1.9
H -0.8 0.2 -2.3
H 1.4 -0.8 0.4
H 2.0 0.8 0.3
H 0.7 1.2 2.8
H -1.8 0.6 1.7
H -1.6 0.6 -0.1
H -1.0 -1.5 1.7

Product (Å), at 71 kJ/mol:
N -0.1 -0.9 -1.7
C 0.7 0.3 -1.4
S -0.1 1.7 -2.0
C 1.1 0.2 0.1
N 0.2 0.8 1.1
O 0.6 0.2 2.3
C -1.2 0.4 0.9
O -1.4 -1.0 0.7
H -0.8 -1.1 -0.9
H 0.4 -1.8 -1.9
H 1.6 0.1 -2.0
H -0.7 -0.6 -2.5
H 1.4 -0.8 0.3
H 2.0 0.8 0.2
H 0.8 1.0 2.8
H -1.7 0.8 1.7
H -1.5 0.9 -0.0
H -1.1 -1.4 1.6

Bond lengths, start to saddle to product (Å; atoms in order): S3-H12 1.34, 1.67, 2.48; N1-H12 2.84, 1.29, 1.02